Computed reactions, easiest found (gas phase, electronic energies; reactants and products apart; closed-shell steps only)

Reactant: C=C=C1COCC1=O
Product: C#CC1=C(O)COC1
Barrier: 42 ± 1 kcal/mol
Reaction energy: +7 ± 1 kcal/mol

Reactant: C=C=C1COCC1=O
Product: c1cc2c(o1)COC2
Barrier: 56 ± 1 kcal/mol
Reaction energy: -15 ± 1 kcal/mol

Reactant: C=C=C1COCC1=O
Product: C=C=C1COC=C1O
Barrier: 80 ± 1 kcal/mol
Reaction energy: +9 ± 1 kcal/mol

Reactant: C=C=C1COCC1=O
Product: C#CC(=C)C(=O)CO
Barrier: 80 ± 1 kcal/mol
Reaction energy: +5 ± 1 kcal/mol

Reactant: C=C=C1COCC1=O
Product: C=CC(=C)C(=O)C=O
Barrier: 84 ± 1 kcal/mol
Reaction energy: -10 ± 1 kcal/mol


Reactant: CC(F)BO
Product: CCB(O)F
Barrier: 36 ± 1 kcal/mol
Reaction energy: -54 ± 1 kcal/mol

Reactant: CC(F)BO
Product: CC(O)BF
Barrier: 37 ± 1 kcal/mol
Reaction energy: +3 ± 1 kcal/mol

Reactant: CC(F)BO
Product: C=CBO.F
Barrier: 44 ± 1 kcal/mol
Reaction energy: +11 ± 1 kcal/mol

Reactant: CC(F)BO
Product: BO.C=CF
Barrier: 55 ± 1 kcal/mol
Reaction energy: +35 ± 1 kcal/mol

Reactant: CC(F)BO
Product: CC(F)B=O.[H][H]
Barrier: 64 ± 1 kcal/mol
Reaction energy: +21 ± 1 kcal/mol

Reactant: CC(F)BO
Product: C/C=B/O.F
Barrier: 86 ± 1 kcal/mol
Reaction energy: +37 ± 1 kcal/mol


Reactant: CO/C=C1/[C@@H]2O[C@H]12
Product: COC=C=CC=O
Barrier: 13 ± 1 kcal/mol
Reaction energy: -56 ± 1 kcal/mol


Reactant: CC(S)(C=O)C(=O)Cl
Product: CC1(C=O)SC1=O.Cl
Barrier: 37 ± 1 kcal/mol
Reaction energy: +19 ± 1 kcal/mol

Reactant: CC(S)(C=O)C(=O)Cl
Product: C[C@]1(C(=O)Cl)S[C@H]1O
Barrier: 38 ± 1 kcal/mol
Reaction energy: +2 ± 1 kcal/mol

Reactant: CC(S)(C=O)C(=O)Cl
Product: C[C@]1(C=O)S[C@]1(O)Cl
Barrier: 41 ± 1 kcal/mol
Reaction energy: +13 ± 1 kcal/mol

Reactant: CC(S)(C=O)C(=O)Cl
Product: CC(=S)C(=O)Cl.[C-]#[O+].[H][H]
Barrier: 62 ± 1 kcal/mol
Reaction energy: +34 ± 1 kcal/mol

Reactant: CC(S)(C=O)C(=O)Cl
Product: CC(S)=C=O.O=CCl
Barrier: 66 ± 1 kcal/mol
Reaction energy: +26 ± 1 kcal/mol

Reactant: CC(S)(C=O)C(=O)Cl
Product: C=O.CC(=S)C(=O)Cl
Barrier: 71 ± 1 kcal/mol
Reaction energy: +29 ± 1 kcal/mol


Reactant: OCOC(O)=S
Product: C=O.O=C(O)S
Barrier: 23 ± 1 kcal/mol
Reaction energy: +12 ± 1 kcal/mol

Reactant: OCOC(O)=S
Product: O=C(S)OCO
Barrier: 33 ± 1 kcal/mol
Reaction energy: -5 ± 1 kcal/mol

Reactant: OCOC(O)=S
Product: C=O.O.O=C=S
Barrier: 41 ± 1 kcal/mol
Reaction energy: +9 ± 1 kcal/mol

Reactant: OCOC(O)=S
Product: O=C(O)SCO
Barrier: 44 ± 1 kcal/mol
Reaction energy: -10 ± 1 kcal/mol

Reactant: OCOC(O)=S
Product: O=C=S.OCO
Barrier: 49 ± 1 kcal/mol
Reaction energy: -5 ± 1 kcal/mol

Reactant: OCOC(O)=S
Product: OC1(S)OCO1
Barrier: 61 ± 1 kcal/mol
Reaction energy: +27 ± 1 kcal/mol


Reactant: C#CC1(O)CC1.O/C=C1\NCO1
Product: O=CC1(/C=C/C2(O)CC2)NCO1
Barrier: 22 ± 1 kcal/mol
Reaction energy: -52 ± 1 kcal/mol


Reactant: O=[N+]([O-])C1C=CC=C/C1=[O+]\CCCl
Product: O=[N+](O)C1C=CC=C=C1OCCCl
Barrier: 72 ± 1 kcal/mol
Reaction energy: +62 ± 1 kcal/mol


Reactant: C/C(N=N)=N/C#N
Product: C#N.CC#N.N#N
Barrier: 35 ± 1 kcal/mol
Reaction energy: -52 ± 1 kcal/mol

Reactant: C/C(N=N)=N/C#N
Product: CC1=NNN=C=N1
Barrier: 39 ± 1 kcal/mol
Reaction energy: +37 ± 1 kcal/mol

Reactant: C/C(N=N)=N/C#N
Product: CC#N.N#N.[C-]#[NH+]
Barrier: 56 ± 2 kcal/mol
Reaction energy: -36 ± 1 kcal/mol

Reactant: C/C(N=N)=N/C#N
Product: CC1=NNN1C#N
Barrier: 57 ± 2 kcal/mol
Reaction energy: +24 ± 1 kcal/mol

Reactant: C/C(N=N)=N/C#N
Product: CC1=NC(=N)N=N1
Barrier: 61 ± 1 kcal/mol
Reaction energy: -16 ± 1 kcal/mol